Calculated start, saddle point and product (gas phase, electronic energies; ±0.02 eV)

CB(C)/C=C\O → CB(C)CC=O ([1,3] hydrogen shift)

Reactant (Å):
C -1.21 0.94 1.32
B -0.33 0.18 0.26
C -1.07 -0.84 -0.70
C 1.18 0.45 0.18
C 2.08 -0.11 -0.65
O 1.85 -1.04 -1.59
H -0.66 1.61 1.98
H -1.77 0.23 1.93
H -1.97 1.53 0.80
H -2.14 -0.88 -0.54
H -0.70 -1.86 -0.55
H -0.91 -0.60 -1.76
H 1.62 1.18 0.86
H 3.13 0.16 -0.64
H 0.91 -1.26 -1.59

Transition state (Å), 2.13 eV above it:
C -1.09 0.40 1.51
B -0.29 0.08 0.19
C -1.08 -0.60 -1.00
C 1.18 0.48 0.14
C 1.96 0.19 -1.00
O 1.91 -1.04 -1.30
H -0.46 0.70 2.35
H -1.70 -0.44 1.83
H -1.78 1.22 1.32
H -1.99 -0.02 -1.19
H -1.43 -1.59 -0.72
H -0.54 -0.70 -1.94
H 1.56 1.14 0.91
H 2.53 0.86 -1.63
H 1.23 -0.99 -0.16

Product (Å), at -0.10 eV:
C -1.14 0.58 1.45
B -0.36 0.06 0.19
C -1.10 -0.42 -1.10
C 1.23 0.01 0.27
C 1.90 -0.34 -1.01
O 2.18 -1.47 -1.35
H -0.56 0.61 2.37
H -2.07 0.02 1.62
H -1.45 1.60 1.22
H -2.18 -0.30 -1.07
H -0.87 -1.48 -1.26
H -0.72 0.09 -1.99
H 1.59 0.97 0.65
H 2.10 0.50 -1.70
H 1.46 -0.75 1.02

Bond lengths, start to saddle to product (Å; atoms in order): O6–H15 0.96, 1.33, 2.57; C4–H15 2.48, 1.50, 1.10


NSC(=C=O)N(S)CC(O)O → NSC(=C=O)N(S)CC=O.O (loss of water)

Reactant (Å):
N -2.03 0.83 1.09
S -0.89 0.29 2.25
C 0.66 0.53 1.50
C 1.31 1.59 1.98
O 1.85 2.53 2.39
N 1.33 -0.36 0.62
S 1.49 -1.96 1.15
C 1.22 -0.12 -0.81
C -0.20 -0.12 -1.36
O -0.93 -1.26 -0.99
O -0.06 -0.01 -2.75
H -2.54 0.05 0.71
H -2.66 1.50 1.51
H 0.20 -2.36 1.12
H 1.66 0.85 -1.04
H 1.80 -0.88 -1.33
H -0.77 0.71 -0.95
H -0.46 -2.03 -1.32
H -0.93 0.14 -3.13

Transition state (Å), 2.06 eV above it:
N -2.01 1.03 1.14
S -0.90 0.35 2.24
C 0.66 0.54 1.49
C 1.38 1.52 2.03
O 1.99 2.39 2.50
N 1.27 -0.32 0.54
S 1.31 -1.96 0.95
C 1.18 0.03 -0.87
C -0.20 0.06 -1.50
O -0.83 -1.49 -1.43
O -0.25 0.10 -2.81
H -2.67 0.33 0.82
H -2.51 1.80 1.56
H -0.01 -2.23 1.06
H 1.58 1.04 -1.00
H 1.81 -0.64 -1.44
H -0.94 0.61 -0.92
H -0.13 -2.12 -1.20
H -0.70 -1.11 -2.52

Product (Å), at 0.13 eV:
N -1.44 1.09 0.65
S -0.61 0.35 1.95
C 1.06 0.59 1.52
C 1.66 1.56 2.19
O 2.17 2.41 2.80
N 1.82 -0.16 0.58
S 2.19 -1.77 1.01
C 1.49 0.06 -0.83
C 0.19 -0.56 -1.27
O -2.82 -0.78 -1.27
O -0.25 -0.43 -2.39
H -2.08 0.44 0.20
H -1.94 1.91 0.97
H 0.95 -2.31 1.01
H 1.43 1.13 -1.01
H 2.30 -0.35 -1.44
H -0.37 -1.14 -0.52
H -3.52 -1.37 -1.55
H -2.18 -0.76 -1.99

Bond lengths, start to saddle to product (Å; atoms in order): C9–O10 1.41, 1.68, 3.02; O11–H19 0.96, 1.33, 2.00; O10–H19 2.56, 1.16, 0.97


C/N=C(\C)POC=N → C/N=C(\C)[P-]OC=[NH2+] ([1,4] hydrogen shift)

Reactant (Å):
C -0.56 -2.15 0.17
N -0.69 -0.72 0.44
C 0.37 -0.06 0.69
C 1.78 -0.59 0.76
P 0.21 1.73 1.08
O -1.24 2.12 0.40
C -1.50 1.97 -0.92
N -0.61 1.71 -1.77
H -0.38 -2.29 -0.89
H -1.50 -2.64 0.42
H 0.25 -2.63 0.72
H 2.08 -0.99 -0.20
H 2.48 0.20 1.03
H 1.86 -1.38 1.51
H 1.09 2.13 0.05
H -2.56 2.13 -1.11
H -1.02 1.66 -2.70

Transition state (Å), 1.12 eV above it:
C 0.38 -0.48 2.10
N 0.54 -0.39 0.66
C -0.48 -0.61 -0.09
C -1.88 -0.94 0.37
P -0.38 -0.49 -1.90
O 1.36 -0.23 -1.99
C 1.72 1.00 -1.74
N 0.84 1.91 -1.55
H 1.25 -1.01 2.51
H -0.52 -1.00 2.43
H 0.38 0.52 2.52
H -1.91 -1.91 0.86
H -2.56 -0.98 -0.48
H -2.25 -0.19 1.07
H -0.23 1.27 -1.70
H 2.79 1.18 -1.74
H 1.13 2.86 -1.38

Product (Å), at 0.84 eV:
C 0.31 -0.31 2.02
N 0.47 -0.25 0.58
C -0.51 -0.62 -0.18
C -1.87 -1.09 0.30
P -0.46 -0.66 -1.96
O 1.31 -0.25 -2.07
C 1.72 0.88 -1.68
N 0.93 1.89 -1.42
H 1.17 -0.82 2.45
H -0.59 -0.81 2.36
H 0.31 0.70 2.43
H -1.79 -2.03 0.84
H -2.54 -1.25 -0.55
H -2.33 -0.35 0.96
H -0.07 1.70 -1.43
H 2.79 1.03 -1.63
H 1.31 2.75 -1.07

Changing bonds at start, saddle and product (Å; atoms numbered as listed): P5–H15 1.41, 1.78, 2.45; N8–H15 2.53, 1.26, 1.02